Loss of water, calculated (gas phase, no zero-point energy; products apart; closed-shell steps only)

(reaction energy, barrier; kcal/mol)
- COCC(N)(O)S → COCC(N)=S.O: -2.3 ± 0.5, 38.2 ± 0.5
- O[C@@H](S)[C@]1(Cl)CO1 → O.S=CC1(Cl)CO1: 15.5 ± 0.5, 42.9 ± 0.5
- OCCSSCCO → C=CSSCCO.O: 15.1 ± 0.6, 69.0 ± 0.6
- C=CC(C)(O)/C=C(\N)CS → C=CC(=C)/C=C(\N)CS.O: 11.1 ± 0.7, 69.0 ± 0.7
- C=C(CO)[C@@H](O)[C@@H](C)O → C=CC(O)C(=C)CO.O: 16.9 ± 0.4, 71.5 ± 0.4
- COc1c[pH]c(C(C)(C)O)c1 → C=C(C)c1cc(OC)c[pH]1.O: 11.3 ± 0.8, 71.8 ± 0.8
- CC(O)CSCO → C=CCSCO.O: 16.9 ± 0.5, 72.9 ± 0.5
- COP(S)C(C)(O)C(C)=O → C=C(C(C)=O)P(S)OC.O: 16.8 ± 0.7, 74.7 ± 0.7
- C/C(=C/O)OC(C)O → C=CO/C(C)=C\O.O: 21.9 ± 0.3, 76.3 ± 0.3
- COCSSCC(=O)O → COCSSC=C=O.O: 32.2 ± 0.7, 77.7 ± 0.6
- CSSCCC(=O)O → CSSCC=C=O.O: 37.7 ± 0.6, 79.6 ± 0.6
- C=C(O)CC1=CSC1 → C=C=CC1=CSC1.O: 25.2 ± 0.6, 81.9 ± 0.6
- O=C(O)CCSSCOC(F)(F)F → O.O=C=CCSSCOC(F)(F)F: 37.5 ± 0.9, 82.7 ± 0.9
- C=C(COCC(C)O)OC → C=C(CO/C=C/C)OC.O: 15.2 ± 0.4, 83.6 ± 0.4
- CC(C)(C)CSSCC(=O)O → CC(C)(C)C1SSCC1=O.O: 17.1 ± 0.8, 84.1 ± 0.8